Computed activation energies (gas phase, electronic energies; relative to separate molecules; ±0.6 kcal/mol)

C[C@@H]1N(C)S[NH:3][C@@H:1]1[F:2] → CC1N(C)S[N:3]=[CH:1]1.[FH:2] (loss of hydrogen fluoride): broken C1–F2, N3–H4; formed F2–H4; barrier 43 kcal/mol

C[N:3]1SN[C@H](F)[C@@H:2]1[CH3:1] → C[NH:3]SNC(F)[CH:2]=[CH2:1] (rearrangement): broken C1–H4, C2–N3; formed N3–H4; barrier 74 kcal/mol

CN1S[NH:3][C@H:2](F)[C@@H:1]1C → CN(S/[N:3]=[CH:2]\F)[CH2:1]C (rearrangement): broken C1–C2, N3–H4; formed C1–H4; barrier 98 kcal/mol

CN1S[NH:3][C@H:2](F)[C@@H:1]1C → CN(S/[N:3]=[CH:2]/F)[CH2:1]C (rearrangement): broken C1–C2, N3–H4; formed C1–H4; barrier 103 kcal/mol

C=C(O)[C:1]1(CC)[NH:2][C:3]1=O → C=C(O)[C:1](CC)=[NH:2].[O+]#[C-:3] (retro-[2+1] cycloaddition): broken C1–C3, N2–C3; barrier 29 kcal/mol

CC[C:2]1(C(O)=[CH2:1])[NH:3][C:4]1=O → CC/[C:2](=C(\O)[CH3:1])[N:3]=[C:4]=O (rearrangement): broken C2–C4, N3–H5; formed C1–H5; barrier 37 kcal/mol

CC[C:2]1(C(O)=[CH2:1])C(=[O:4])[NH:3]1 → CC[C:2]1=C(O)[CH2:1][O:4]C1=[NH:3] ([3,3] sigmatropic shift): broken C2–N3; formed C1–O4; barrier 40 kcal/mol

C=C(O)[C:1]1(CC)[NH:2][C:3]1=O → C=C(O)[CH:1](CC)[N:2]=[C:3]=O (rearrangement): broken C1–C3, N2–H4; formed C1–H4; barrier 49 kcal/mol

CCC1(C(=[CH2:1])[OH:2])NC1=O → CCC1(C([CH3:1])=[O:2])NC1=O ([1,3] hydrogen shift): broken O2–H3; formed C1–H3; barrier 60 kcal/mol

C1OCC1[C:2]#[CH:1].OC(F)C(=[O:3])[SH:4] → OC(F)C([O:3][C:2](C1COC1)=[CH2:1])=[S:4] (addition): broken S4–H5; formed C1–H5, C2–O3; barrier 25 kcal/mol

C(#[CH:1])[CH:2]1COC1.OC(F)[C:4](S)=[O:3] → O[C@@H](F)[C@@H:4](S)[O:3][CH:1]=C=[C:2]1COC1 (addition): broken C2–H5; formed C1–O3, H5–C4; barrier 49 kcal/mol

C1OCC1[C:2]#[CH:1].O=C(S)C(F)[OH:3] → O=C(S)C(F)[O:3]/[CH:1]=[CH:2]/C1COC1 (addition): broken O3–H4; formed C1–O3, C2–H4; barrier 58 kcal/mol